Lowest calculated barriers found (gas phase, no zero-point energy; products apart; machine-learned potential, ±0.6 kcal/mol)

Reactant: CCC1=C(O)NC(F)C1
Product: CCC1=C(O)N=CC1.F
Barrier: 43.2 kcal/mol
Reaction energy: +8.7 kcal/mol

Reactant: CCC1=C(O)NC(F)C1
Product: CCC(=C=O)CC(N)F
Barrier: 49.9 kcal/mol
Reaction energy: +9.0 kcal/mol

Reactant: CCC1=C(O)NC(F)C1
Product: CC[C@H]1C[C@@H](F)NC1=O
Barrier: 55.4 kcal/mol
Reaction energy: -25.9 kcal/mol

Reactant: CCC1=C(O)NC(F)C1
Product: C.C=C1CC(F)NC1=O
Barrier: 62.6 kcal/mol
Reaction energy: -5.5 kcal/mol

Reactant: CCC1=C(O)NC(F)C1
Product: CCC1C[C-](F)[NH+]=C1O
Barrier: 72.2 kcal/mol
Reaction energy: +44.0 kcal/mol

Reactant: CCC1=C(O)NC(F)C1
Product: CC[C@H]1C[C@@H](F)N=C1O
Barrier: 75.7 kcal/mol
Reaction energy: -12.1 kcal/mol

Reactant: CCC1=C(O)NC(F)C1
Product: CCC1=C([OH2+])[N-]C(F)C1
Barrier: 78.1 kcal/mol
Reaction energy: +75.5 kcal/mol